Lowest calculated barriers found (electronic energies, gas phase; products apart; closed-shell steps only; from a machine-learned potential)

From CC[C@@H]1C(=O)N2C[C@H]2O[C@@H]1C

| product | reaction energy (kcal/mol) | barrier (kcal/mol) |
|---|---|---|
| CC[C@@H]1C(=O)N=C(C)O[C@@H]1C | -33.8 ± 0.8 | 60.3 ± 2.1 |
| C=C.C[C@@H]1C=C(O)N2C[C@H]2O1 | 41.3 ± 0.8 | 66.7 ± 0.8 |
| CC[C@H](C=O)[C@@H](C)O[C@@H]1C=N1 | 33.2 ± 0.8 | 82.3 ± 0.8 |